Calculated reaction path (gas phase, no zero-point energy; ±0.5 kcal/mol)

COC/C=C\[C@@H]1C[C@@H]1C(=O)OC → COCC1C=CCC=C(OC)O1 ([3,3] sigmatropic shift)

Reactant (Å):
C 0.05 -1.74 0.28
C -0.67 -1.15 1.47
C 0.78 -0.79 1.17
C 1.13 0.58 0.71
C 1.86 0.85 -0.38
C -1.70 -0.13 1.22
O -1.78 0.57 0.24
O -2.56 -0.05 2.25
C -3.60 0.92 2.08
C 2.41 -0.19 -1.31
O 1.55 -0.52 -2.39
C 1.26 0.59 -3.22
H -0.24 -1.34 -0.68
H 0.29 -2.79 0.32
H -0.85 -1.78 2.33
H 1.48 -1.23 1.88
H 0.78 1.41 1.31
H 2.05 1.88 -0.62
H -4.21 0.86 2.98
H -3.18 1.91 1.97
H -4.20 0.69 1.20
H 2.58 -1.13 -0.79
H 3.38 0.15 -1.71
H 0.68 1.35 -2.69
H 0.68 0.21 -4.06
H 2.18 1.04 -3.61

Transition state (Å), 38.0 kcal/mol above it:
C 0.79 -2.19 0.97
C -0.42 -1.71 1.71
C 1.57 -1.02 1.44
C 1.54 0.25 0.90
C 0.82 0.58 -0.27
C -1.14 -0.66 1.19
O -0.93 -0.15 0.04
O -2.07 -0.09 2.00
C -2.93 0.86 1.38
C 1.01 -0.08 -1.61
O 0.15 0.44 -2.60
C 0.59 1.66 -3.13
H 0.63 -2.26 -0.10
H 1.17 -3.13 1.35
H -0.61 -2.04 2.72
H 2.03 -1.13 2.41
H 1.82 1.06 1.55
H 0.58 1.63 -0.36
H -3.65 1.14 2.13
H -2.37 1.73 1.04
H -3.43 0.41 0.52
H 0.82 -1.14 -1.56
H 2.05 0.07 -1.91
H 0.62 2.46 -2.39
H -0.10 1.94 -3.92
H 1.60 1.55 -3.56

Product (Å), at 13.5 kcal/mol:
C 0.80 -2.36 1.69
C -0.52 -1.66 1.84
C 1.96 -1.55 1.16
C 1.94 -0.45 0.40
C 0.74 0.22 -0.18
C -1.02 -0.86 0.89
O -0.37 -0.67 -0.29
O -2.15 -0.15 1.05
C -2.91 0.05 -0.14
C 1.01 0.73 -1.59
O -0.03 1.52 -2.10
C 0.01 2.85 -1.63
H 0.69 -3.24 1.06
H 1.10 -2.74 2.67
H -1.10 -1.79 2.74
H 2.93 -1.92 1.45
H 2.89 0.01 0.15
H 0.43 1.07 0.45
H -3.80 0.60 0.17
H -2.35 0.63 -0.87
H -3.20 -0.90 -0.58
H 1.11 -0.13 -2.25
H 1.96 1.28 -1.59
H -0.14 2.91 -0.55
H -0.80 3.39 -2.12
H 0.96 3.33 -1.87

Bond lengths, start to saddle to product (Å; atoms in order): C2–C3 1.52, 2.12, 2.57; C5–O7 3.70, 1.92, 1.43